Lowest calculated barriers found (electronic energies, gas phase; reactants and products apart)

C=C(Cl)C(C)O.NC1=C(O)CC1

| product | barrier (kcal/mol) | reaction energy (kcal/mol) | kind |
|---|---|---|---|
| C[C@@H](O)[C@](C)(Cl)[C@@]1(N)CCC1=O | 21.9 ± 0.8 | -39.2 ± 0.8 | addition |
| C[C@@H](O)[C@H](Cl)C[C@@]1(N)CCC1=O | 24.5 ± 0.9 | -37.9 ± 0.8 | addition |
| C[C@@H](O)[C@](C)(Cl)[C@@]1(O)CCC1=N | 35.7 ± 0.8 | -32.8 ± 0.8 | addition |
| C[C@@H](O)[C@](C)(Cl)OC1=C(N)CC1 | 45.5 ± 0.8 | -23.8 ± 0.8 | addition |
| C[C@@H](O)[C@H](Cl)COC1=C(N)CC1 | 55.1 ± 0.8 | -19.3 ± 0.8 | addition |


CC1(C)SC1N=O

| product | barrier (kcal/mol) | reaction energy (kcal/mol) | kind |
|---|---|---|---|
| CC1(C)ON=CS1 | 39.2 ± 2.1 | -25.7 ± 0.5 | [1,3] shift of a group |
| CC(C)=CSN=O | 40.9 ± 0.5 | -2.6 ± 0.5 |  |
| C=C(C)C(S)N=O | 55.2 ± 0.5 | 6.4 ± 0.5 |  |
| C=C(C)S/C=N/O | 56.8 ± 0.5 | -6.5 ± 0.5 |  |
| CC1(C)[C-]2N(O)[S+]21 | 63.6 ± 0.5 | 50.1 ± 0.5 |  |


C=COC(O)C(=N)CC

| product | barrier (kcal/mol) | reaction energy (kcal/mol) | kind |
|---|---|---|---|
| CC=O.CCC(=N)C=O | 33.1 ± 0.6 | 1.2 ± 0.6 | loss of acetaldehyde |
| CC/C(=C\O)NCC=O | 39.7 ± 0.6 | 0.2 ± 0.6 | [3,3] sigmatropic shift |
| C=CO.CCC(=N)C=O | 48.0 ± 0.6 | 10.5 ± 0.6 |  |
| C/C=C1\N[C@@H](C)O[C@H]1O | 54.4 ± 0.7 | -13.6 ± 0.6 |  |
| C=C=O.CC/C(N)=C\O | 58.4 ± 0.6 | 15.9 ± 0.6 | loss of ketene |
| C=C.CCC(=N)C(=O)O | 70.8 ± 0.6 | -10.4 ± 0.6 | loss of ethylene |
| CCC1=N[C@@H](C)O[C@H]1O | 70.8 ± 0.6 | -23.0 ± 0.6 |  |
| C=COC(O)/C(N)=C\C | 71.0 ± 0.6 | 3.5 ± 0.6 | [1,3] hydrogen shift |


O=CSC1=CN(CO)C1

| product | barrier (kcal/mol) | reaction energy (kcal/mol) | kind |
|---|---|---|---|
| C=C(/C=N/CO)SC=O | 32.0 ± 0.6 | -15.9 ± 0.6 | ring opening |
| C=O.O=CSC1C=NC1 | 43.8 ± 0.7 | 13.7 ± 0.6 | loss of formaldehyde |
| O=CCN(C=C=S)CO | 73.8 ± 0.6 | 4.0 ± 0.6 |  |


C=C(C)C/C(Cl)=[O+]\C(C)(C)C

| product | barrier (kcal/mol) | reaction energy (kcal/mol) | kind |
|---|---|---|---|
| C=C(C)C/C(Cl)=[O+]\CC(C)C | 26.3 ± 0.8 | 5.4 ± 0.8 |  |


CC(N)(F)C=N

| product | barrier (kcal/mol) | reaction energy (kcal/mol) | kind |
|---|---|---|---|
| CC(=N)C=N.F | 43.1 ± 0.5 | 12.6 ± 0.4 | loss of hydrogen fluoride |
| C=C(N)C=N.F | 43.8 ± 0.5 | 16.4 ± 0.4 | loss of hydrogen fluoride |
| CC(N)=C=N.F | 57.7 ± 0.4 | 31.0 ± 0.4 | loss of hydrogen fluoride |
| C[C@@]1(F)N[C@@H]1N | 76.7 ± 0.4 | 18.0 ± 0.4 |  |
| C=N.CC(=N)F | 106.5 ± 0.4 | 20.7 ± 0.4 |  |


CC1(C)OCC(N)NC1=O

| product | barrier (kcal/mol) | reaction energy (kcal/mol) | kind |
|---|---|---|---|
| CC1(C)OCC([NH3+])N=C1[O-] | 50.7 ± 0.7 | 43.9 ± 0.7 | [1,3] hydrogen shift |
| CC(C)(OCC=N)C(=N)O | 51.4 ± 0.7 | 28.5 ± 0.7 |  |
| CC(C)(O/C=C/N)C(=N)O | 67.3 ± 0.7 | 29.6 ± 0.7 |  |
| CC(C)(O/C=C/N)C(N)=O | 71.0 ± 0.7 | 14.8 ± 0.7 |  |
| C=C(N)NC(=O)C(C)(C)O | 85.0 ± 0.7 | 1.7 ± 0.7 |  |


C=NCNC.NC1OC1=C=S

| product | barrier (kcal/mol) | reaction energy (kcal/mol) | kind |
|---|---|---|---|
| CN/C=N/C/C(S)=C1\OC1N | 18.4 ± 0.8 | -48.0 ± 0.8 | addition |
| CNCNCNC1OC1=C=S | 46.4 ± 0.8 | -17.9 ± 0.8 | addition |